[R]C(N)(O)CN (loss of water): calculated barriers for 6 substituents R (gas phase, no zero-point energy; closed-shell steps only; lowest routes found; machine-learned potential, ±0.02 eV)

R = propargyl: C#CCC(N)(O)CN → C#CCC(=N)CN.O

barrier, eV
COCC(N)(O)CN → COCC(=N)CN.O: 2.32
CC(C)(C)C(N)(O)CN → CC(C)(C)C(=N)CN.O: 2.36
NC[C@](N)(O)[C@H]1CO1 → N=C(CN)C1CO1.O: 2.39
NCC(N)O → N=CCN.O: 2.41
C#CCC(N)(O)CN → C#CCC(=N)CN.O: 2.54
NCC(N)(O)C(F)F → N=C(CN)C(F)F.O: 2.63